Computed reactions, easiest found (electronic energies, gas phase; reactants and products apart; closed-shell steps only; machine-learned potential)

reaction, barrier, reaction energy (kJ/mol)
C1=COC=CC1>>C#C.C=CC=O,303 ± 1,191 ± 1
C1=COC=CC1>>C1=C[C@H]2O[C@H]2C1,323 ± 1,51 ± 1
C1=COC=CC1>>C#CCCC=O,444 ± 1,82 ± 1
C=NC[N+](=O)[O-]>>C=NCON=O,153 ± 2,-7 ± 2
C=NC[N+](=O)[O-]>>ON1CN=CO1,190 ± 2,-36 ± 2
C=NC[N+](=O)[O-]>>C=N/C=[N+](\[O-])O,261 ± 2,44 ± 2
C=NC[N+](=O)[O-]>>C=N/C=[N+](/[O-])O,278 ± 2,36 ± 2
CC#CO[C@H](O)[C@@H](C)[SiH3]>>CC([SiH3])C=O.CC=C=O,91 ± 3,-72 ± 3
CC#CO[C@H](O)[C@@H](C)[SiH3]>>C/C([SiH3])=C\O.CC=C=O,124 ± 3,-48 ± 3
CC#CO[C@H](O)[C@@H](C)[SiH3]>>CC1=CO[C@H](O)[C@@H](C)[SiH2]1,190 ± 3,-205 ± 3
Br.C=NCC=O>>OC1CN1CBr,77 ± 2,-10 ± 2
Br.C=NCC=O>>C=NCC(O)Br,94 ± 2,-69 ± 2
CCC(C)(C#CCF)PC>>C=C.CPC(C)=C=CCF,252 ± 3,94 ± 3
C=C(CO)C(C)CN>>C/C=C(\C)CO.C=N,216 ± 2,93 ± 2
C=C(CO)C(C)CN>>C/C=C(/C)CO.C=N,220 ± 2,97 ± 2
C=C(CO)C(C)CN>>C[C@H](CN)[C@]1(C)CO1,287 ± 2,38 ± 2
C=C(CO)C(C)CN>>C[C@@H](C=O)[C@H](C)CN,293 ± 2,-46 ± 2
C=C(CO)C(C)CN>>C[C@H]1CN[C@@]1(C)CO,302 ± 2,18 ± 2
CC1(C)C/C(=C/O)N=CP1>>CC1(C)C/C(=C/O)N2CP21,210 ± 9,54 ± 3
C/N=C/c1cccs1.N>>CN/C=C1/SC=CC1N,159 ± 3,35 ± 3
C/N=C/c1cccs1.N>>CNC(N)c1cccs1,214 ± 3,-37 ± 3
C/N=C/c1cccs1.N>>C/N=C/[C@H]1SC=C[C@@H]1N,249 ± 3,30 ± 3
C/N=C/c1cccs1.N>>C/N=C/C1(N)CC=CS1,255 ± 3,18 ± 3
C/N=C/c1cccs1.N>>C/N=C/C1=CCC(N)S1,262 ± 3,16 ± 3
C/N=C/c1cccs1.N>>C/N=C/C1(N)C=CCS1,269 ± 3,20 ± 3
C=C/C(C)=C1/COCSC1>>C=C1COCSC/C=C\1C,187 ± 3,16 ± 3
C=C/C(C)=C1/COCSC1>>C=CC(C)C(=C)COC=S,219 ± 3,26 ± 3
C=C/C(C)=C1/COCSC1>>C=C=C(C)C(=C)COCS,277 ± 3,110 ± 3
C=C/C(C)=C1/COCSC1>>C=C/C(C)=C(/C=O)CSC,344 ± 9,-20 ± 3
C[C+]1CCC(c2ccc(Cl)cc2)C1>>C[C@]12CC[C@H](C1)C1=C[CH+]C(Cl)=C[C@H]12,26 ± 4,-14 ± 4
C=NC(C)CCC(C)C>>C/C=N/C.C=CC(C)C,228 ± 3,92 ± 3
C=NC(C)CCC(C)C>>C=CCCC(C)C.C=N,289 ± 3,101 ± 3
C=NC(C)CCC(C)C>>C#N.CCCCC(C)C,330 ± 9,16 ± 3
Nc1ccc(C/N=C/S)cc1>>Nc1ccc(CNC=S)cc1,122 ± 3,-51 ± 3